Computed reactions, easiest found (gas phase, electronic energies; products apart; closed-shell steps only; from a machine-learned potential)

**[BH3-][NH2+]C(=O)Cc1ccc(C)cc1**

| product | barrier (eV) | reaction energy (eV) | kind |
|---|---|---|---|
| [BH3-]/[NH+]=C(\O)Cc1ccc(C)cc1 | 2.26 ± 0.04 | -0.18 ± 0.04 | [1,3] hydrogen shift |

**C=C(Cl)OC1=C(C)C1**

| product | barrier (eV) | reaction energy (eV) | kind |
|---|---|---|---|
| CC#CCCC(=O)Cl | 1.64 ± 0.03 | -2.28 ± 0.02 |  |
| C=C1C[C@]12O[C@@]2(C)Cl | 2.24 ± 0.02 | -0.33 ± 0.02 |  |
| C#CCl.CC1CC1=O | 2.71 ± 0.03 | 0.67 ± 0.03 |  |

**C=C(SC)C(=O)C(C)C**

| product | barrier (eV) | reaction energy (eV) | kind |
|---|---|---|---|
| CSC1=C(C(C)C)OC1 | 2.21 ± 0.03 | 1.01 ± 0.03 | ring closure (ring of 4) |
| CS[C@]1(C)C[C@H](C)C1=O | 2.72 ± 0.09 | -0.04 ± 0.03 |  |
| [CH-]=C([SH+]C)C(=O)C(C)C | 3.20 ± 0.03 | 3.04 ± 0.03 | [1,3] hydrogen shift |
| C#CC(=O)C(C)C.CS | 3.55 ± 0.03 | 1.68 ± 0.03 | loss of methanethiol |
| C=C(C=O)SC.C=CC | 3.63 ± 0.03 | 1.16 ± 0.03 | loss of propene |

**CCC(CC)SC(C)N**

| product | barrier (eV) | reaction energy (eV) | kind |
|---|---|---|---|
| CC=N.CCC(S)CC | 2.02 ± 0.03 | 0.77 ± 0.03 |  |
| C=CN.CCC(S)CC | 2.27 ± 0.03 | 0.90 ± 0.03 |  |

**N=C1CN/C(=N/O)C1=O**

| product | barrier (eV) | reaction energy (eV) | kind |
|---|---|---|---|
| N=C1CNC(N=O)=C1O | 0.74 ± 0.03 | 0.61 ± 0.03 | [1,5] hydrogen shift |
| N=C1CN=C(NO)C1=O | 2.29 ± 0.03 | 0.00 ± 0.03 | [1,3] hydrogen shift |
| N#CCNC(=C=O)NO | 3.92 ± 0.03 | 0.99 ± 0.03 |  |
| N=CCNC(=C=O)N=O | 4.23 ± 0.03 | 1.59 ± 0.03 |  |

**CO[Si]1(CBr)CCCC1**

| product | barrier (eV) | reaction energy (eV) | kind |
|---|---|---|---|
| CO[Si]1(Br)CCCCC1 | 2.21 ± 0.03 | -1.56 ± 0.03 |  |
| CO[Si@]1(C)CC[C@@H](Br)C1 | 3.54 ± 0.03 | -0.28 ± 0.03 |  |
| CCC/C=[Si](/CBr)OC | 4.05 ± 0.03 | 2.06 ± 0.03 |  |
| C[Si]1(CBr)CCCCO1 | 4.61 ± 0.10 | -0.43 ± 0.03 |  |

**CCC1CC(C)=C1Cl**

| product | barrier (eV) | reaction energy (eV) | kind |
|---|---|---|---|
| C=C(C)/C(Cl)=C/CC | 1.56 ± 0.02 | -0.24 ± 0.02 | ring opening |
| C=C(C)/C(Cl)=C\CC | 1.78 ± 0.02 | -0.11 ± 0.02 | ring opening |
| C=C.CC1CC=C1Cl | 2.69 ± 0.02 | 1.35 ± 0.02 | loss of ethylene |

**C[SiH2]C(=N)OC(C)O**

| product | barrier (eV) | reaction energy (eV) | kind |
|---|---|---|---|
| CC=O.C[SiH2]C(N)=O | 0.77 ± 0.02 | 0.23 ± 0.02 | loss of acetaldehyde |
| C=CO.C[SiH2]C(N)=O | 2.19 ± 0.02 | 0.63 ± 0.02 |  |
| CC=O.C[SiH2]C(=N)O | 2.27 ± 0.02 | 0.65 ± 0.02 | loss of acetaldehyde |
| C[SiH2]OC(C)OC=N | 2.97 ± 0.03 | -0.83 ± 0.02 |  |

**C=C=C1C=C(Cl)CN=C1C**

| product | barrier (eV) | reaction energy (eV) | kind |
|---|---|---|---|
| C=Cc1cc(Cl)cnc1C | 2.74 ± 0.03 | -1.53 ± 0.03 | [1,5] hydrogen shift |
| C=C=C=CC(=C)Cl.CC#N | 2.76 ± 0.03 | 1.57 ± 0.03 | retro-[4+2] cycloaddition |
| C=C=C1C=CC(Cl)N=C1C | 2.88 ± 0.03 | 0.05 ± 0.03 |  |

**CCC1=C(OC)C1C**

| product | barrier (eV) | reaction energy (eV) | kind |
|---|---|---|---|
| C/C=C(\[C]OC)CC | 1.30 ± 0.01 | 0.32 ± 0.01 | ring opening |
| C/C=C(\CC)C(C)=O | 3.06 ± 0.01 | -2.52 ± 0.01 |  |

**C[C@H]1CC[C@@](C)(N)O1**

| product | barrier (eV) | reaction energy (eV) | kind |
|---|---|---|---|
| CC(=N)CCC(C)O | 2.36 ± 0.02 | 0.33 ± 0.02 |  |
| C=C(N)CCC(C)O | 2.45 ± 0.02 | 0.53 ± 0.02 |  |
| CC1=CCC(C)O1.N | 3.18 ± 0.03 | 0.74 ± 0.02 | loss of ammonia |
| C=C1CCC(C)O1.N | 3.33 ± 0.02 | 0.81 ± 0.02 | loss of ammonia |
| C/C=C/CC(C)(N)O | 3.70 ± 0.02 | 0.47 ± 0.02 |  |
| C=C(N)OC(C)CC | 4.04 ± 0.02 | 0.75 ± 0.02 |  |
| CCC(C)OC(C)=N | 4.31 ± 0.02 | 0.16 ± 0.02 |  |

**N=C=C(N)/C=N/[SiH3]**

| product | barrier (eV) | reaction energy (eV) | kind |
|---|---|---|---|
| N#C/C(N)=C\N[SiH3] | 1.13 ± 0.02 | -1.17 ± 0.02 | [1,5] hydrogen shift |
| N=C=C([NH-])/C=[NH+]/[SiH3] | 1.36 ± 0.02 | 1.25 ± 0.09 | [1,4] hydrogen shift |